Isomers, calculated energies in eV (gas phase, electronic energies; best shapes found; from a machine-learned potential)

isomer,energy
NC1(N=O)C=CCC1,0.00
O=N[C@]12CCC[C@H]1N2,0.41 ± 0.02
CC/C=C\C(=N)N=O,0.62 ± 0.09
C=CCCC(=N)N=O,0.71 ± 0.09

isomer,energy
CN(C)N1C=CO[SiH2]1,0.00
CN(C)N1[C]CO[SiH2]1,1.02 ± 0.02
C[NH+](C)N1C=CO[SiH-]1,1.75 ± 0.02